Computed reactions, easiest found (gas phase, no zero-point energy; products apart; ±1.5 kJ/mol)

OC(O)CCl

| product | barrier (kJ/mol) | reaction energy (kJ/mol) |
|---|---|---|
| O.O=CCCl | 199 | 56 |
| CC(=O)O.Cl | 241 | -48 |
| Cl.O=CCO | 254 | 67 |
| OCC(O)Cl | 270 | 20 |
| Cl.OC1CO1 | 295 | 144 |
| C=C(O)O.Cl | 300 | 64 |
| O.O/C=C\Cl | 313 | 72 |
| O.O/C=C/Cl | 314 | 92 |
| CCl.O=CO | 344 | 8 |
| O=C(O)CCl.[H][H] | 349 | 55 |